Easiest reactions found, calculated (electronic energies, gas phase; reactants and products apart; machine-learned potential, ±0.7 kcal/mol)

**C#[N+][O-].CN(C)/C=C/CF**

| product | barrier (kcal/mol) | reaction energy (kcal/mol) | kind |
|---|---|---|---|
| CN(C)[C@@H]1C=NO[C@H]1CF | 17.1 | -40.5 | [3+2] cycloaddition |
| C=CC(O/N=C\F)N(C)C | 28.8 | -23.2 |  |
| C#N.C[N+](C)([O-])/C=C/CF | 50.5 | 1.1 | substitution at oxygen |